Hydrogen shift, calculated (electronic energies, gas phase; closed-shell steps only)

(barrier, reaction energy; kcal/mol)
C=C1[C@@H](C)NN[C@@H]1C → C=C1[C-](C)N[NH2+]C1C: 69.4 ± 0.6, 60.8 ± 0.6
FC1=C(Cl)CCO1 → FC1=[O+][CH-]CC1Cl: 71.4 ± 0.5, 43.4 ± 2.1
CCN1C(C)=CCC1(C)ON → CC[NH+]1C(C)=C[CH-]C1(C)ON: 70.1 ± 0.8, 46.6 ± 0.8
CC1=C(Cl)OCC=N1 → CC1N=C[CH-][O+]=C1Cl: 49.2 ± 0.6, 31.9 ± 0.6
COC1=C(N)C(C)CN1OC → COC1=C(N)[C-](C)C[NH+]1OC: 71.4 ± 0.9, 48.2 ± 0.8